Loss of methane, calculated (gas phase, electronic energies; products apart; closed-shell steps only)

(reaction energy, barrier; kJ/mol)
CC(=O)C(C)C#N → C.CC(=C=O)C#N: 107 ± 2, 357 ± 2
C[C@H]1CN=C(Cl)[C@@]1(C)CO → C.CC1C=NC(Cl)=C1CO: 93 ± 3, 357 ± 3
CC(=O)NC(C#N)CC(=O)O → C.N#CC(CC(=O)O)N=C=O: 74 ± 3, 362 ± 3
CCPC(C)(Cl)CC → C.C=PC(C)(Cl)CC: 91 ± 2, 378 ± 9
CNC/C(=C\F)CC(C)(O)F → C.CNC/C(=C\F)CC(=O)F: 36 ± 3, 386 ± 3
CC(C)(N)/C(Cl)=C(\N)O → C.CC(=N)/C(Cl)=C(\N)O: 21 ± 3, 413 ± 9
C=C(O)C(C)=N → C.C=C(O)C#N: 64 ± 2, 443 ± 2
CCN[C@](C)(CN)[Si@H](N)CO → C.C=N[C@](C)(CN)[Si@H](N)CO: 76 ± 3, 456 ± 3